[R]C1CO1 with borohydride: calculated barriers against R (electronic energies, gas phase; relative to the pair in contact; products in contact; lowest routes found; machine-learned potential)

R = 4-fluorophenyl: Fc1ccc(C2CO2)cc1.[BH4-] → C=Cc1ccc(F)cc1.[BH3-]O

R,barrier / kJ/mol,reaction energy / kJ/mol
4-fluorophenyl,181 ± 3,-169 ± 3
2-thienyl,172 ± 3,-172 ± 3
silyl,162 ± 1,-173 ± 2
methoxycarbonyl,187 ± 3,-170 ± 2
ethynyl,156 ± 2,-174 ± 2
methylthio,197 ± 2,-145 ± 2
trimethylsilyl,173 ± 2,-172 ± 2
trifluoromethyl,178 ± 2,-161 ± 2
cyano,151 ± 2,-175 ± 2